Easiest reactions found, calculated (gas phase, electronic energies; reactants and products apart; closed-shell steps only; machine-learned potential)

O=C=C=NOC1NO1
→ O=C=C(N=O)NC=O: barrier 17.3 ± 0.6 kcal/mol, reaction energy -79.9 ± 0.6 kcal/mol
→ N#CC(=O)ONC=O: barrier 22.1 ± 0.6 kcal/mol, reaction energy -95.7 ± 0.6 kcal/mol
→ O=C=C=NO/C=[NH+]/[O-]: barrier 40.8 ± 0.6 kcal/mol, reaction energy 3.1 ± 0.6 kcal/mol  (ring opening)
→ NC(=O)ON=C=C=O: barrier 42.5 ± 2.1 kcal/mol, reaction energy -74.4 ± 0.6 kcal/mol
→ O=C=C(N=O)C1NO1: barrier 48.8 ± 0.6 kcal/mol, reaction energy -15.9 ± 0.6 kcal/mol  ([1,3] shift of a group)


C/C(S)=C/CCCN
→ CC(=S)CCCCN: barrier 53.8 ± 0.6 kcal/mol, reaction energy 0.4 ± 0.6 kcal/mol
→ C[C@@H](S)[C@@H]1CCCN1: barrier 55.0 ± 0.6 kcal/mol, reaction energy -7.2 ± 0.6 kcal/mol
→ C=CC(C)S.C=CN: barrier 62.4 ± 0.6 kcal/mol, reaction energy 24.5 ± 0.6 kcal/mol
→ CC(=S)/C=C\CCN.[H][H]: barrier 63.6 ± 0.6 kcal/mol, reaction energy 34.3 ± 0.6 kcal/mol  (loss of hydrogen)
→ C=CC(C)=S.CCN: barrier 68.4 ± 0.6 kcal/mol, reaction energy 20.8 ± 0.6 kcal/mol
→ C=CC/C=C(/C)S.N: barrier 75.6 ± 0.6 kcal/mol, reaction energy 16.9 ± 0.6 kcal/mol  (loss of ammonia)
→ C=C=CCCCN.S: barrier 83.6 ± 0.6 kcal/mol, reaction energy 38.1 ± 0.6 kcal/mol  (loss of hydrogen sulfide)
→ C=C/C=C(/C)S.CN: barrier 86.7 ± 2.1 kcal/mol, reaction energy 23.3 ± 0.6 kcal/mol  (loss of methylamine)
→ C=N.CC/C=C(/C)S: barrier 108.5 ± 0.6 kcal/mol, reaction energy 23.6 ± 0.6 kcal/mol


CC1(F)N=C1F.C[C@@H](F)[C@@H](C)Cl
→ C/C(F)=N/[C@@H](F)C[C@@H](Cl)[C@@H](C)F: barrier 69.0 ± 0.9 kcal/mol, reaction energy -50.1 ± 0.8 kcal/mol